Calculated reactions, lowest barriers found (gas phase, electronic energies; relative to separate molecules; closed-shell steps only)

# O/C=C/C1(O)C=NC=CC1

| product | barrier (eV) | reaction energy (eV) | kind |
|---|---|---|---|
| O[C@H]1[C@H]2[C@H]3N=C[C@@H]1C[C@@]23O | 1.24 ± 0.03 | -0.46 ± 0.03 |  |
| O=C[C@H]1[C@@H]2N=CCC[C@]12O | 3.17 ± 0.03 | -0.22 ± 0.03 |  |

* * *

# C[C@H]1NC[C@H](S)C=C1ON

| product | barrier (eV) | reaction energy (eV) | kind |
|---|---|---|---|
| C=C(S)/C=C(/ON)C(C)N | 2.93 ± 0.03 | 0.64 ± 0.03 |  |
| C=C/C(=C\C(S)CN)ON | 3.41 ± 0.03 | 0.73 ± 0.03 |  |

* * *

# C#[N+][O-].C=CC(=O)CC(F)(F)F

| product | barrier (eV) | reaction energy (eV) | kind |
|---|---|---|---|
| O=C(CC(F)(F)F)C1CC=NO1 | 0.30 ± 0.04 | -1.95 ± 0.04 | [3+2] cycloaddition |
| C=CC1(CC(F)(F)F)OC=NO1 | 0.59 ± 0.04 | -1.41 ± 0.04 | [3+2] cycloaddition |
| O=[N+]=CC/C=C(\[O-])CC(F)(F)F | 0.60 ± 0.04 | 0.28 ± 0.09 | addition |
| [O-][N+]1=COC(CC(F)(F)F)=CC1 | 1.72 ± 0.04 | -1.01 ± 0.04 | [4+2] cycloaddition |